Calculated start, saddle point and product (gas phase, electronic energies; ±0.8 kcal/mol)

NCc1ccc(ON=O)cc1 → C=N.O=NOc1ccccc1

Reactant (Å):
C -0.47 0.39 1.70
C 0.77 0.94 1.43
C 1.28 0.97 0.13
C 0.52 0.43 -0.90
C -0.73 -0.14 -0.65
C -1.22 -0.14 0.65
O 1.47 1.50 2.48
N 2.84 0.98 2.52
O 3.44 1.48 3.38
C -1.52 -0.75 -1.78
N -1.01 -2.03 -2.29
H -0.84 0.39 2.71
H 2.24 1.43 -0.06
H 0.91 0.45 -1.91
H -2.19 -0.56 0.86
H -2.55 -0.91 -1.45
H -1.56 -0.06 -2.62
H -0.93 -2.69 -1.53
H -0.07 -1.90 -2.64

Transition state (Å), 105.5 kcal/mol above it:
C -0.41 0.23 1.77
C 0.84 0.78 1.52
C 1.40 0.77 0.25
C 0.69 0.19 -0.79
C -0.57 -0.36 -0.56
C -1.12 -0.33 0.72
O 1.49 1.37 2.59
N 2.92 0.99 2.61
O 3.46 1.53 3.49
C -1.73 -0.68 -2.10
N -1.48 -1.94 -2.60
H -0.81 0.26 2.78
H 2.37 1.22 0.08
H 1.12 0.16 -1.78
H -2.10 -0.75 0.90
H -2.65 -0.59 -1.52
H -1.45 0.23 -2.63
H -0.85 -1.43 -1.41
H -0.74 -1.87 -3.30

Product (Å), at 19.4 kcal/mol:
C -0.52 -0.17 2.20
C 0.64 0.53 1.87
C 1.18 0.47 0.60
C 0.57 -0.32 -0.37
C -0.59 -1.03 -0.06
C -1.13 -0.95 1.22
O 1.21 1.31 2.86
N 2.63 1.00 3.00
O 3.12 1.68 3.80
C -1.32 0.26 -3.37
N -0.59 -0.77 -3.51
H -0.91 -0.11 3.20
H 2.07 1.04 0.37
H 0.97 -0.38 -1.37
H -2.03 -1.50 1.46
H -1.38 0.73 -2.39
H -1.89 0.72 -4.18
H -1.05 -1.63 -0.82
H -0.62 -1.11 -4.47

Changing bonds at start, saddle and product (Å; atoms numbered as listed): C5–C10 1.51, 1.96, 3.63; N11–H18 1.01, 1.44, 2.86; C5–H18 2.70, 1.40, 1.08